Calculated relative energies of isomers, kcal/mol (gas phase, electronic energies; best shapes found; from a machine-learned potential, ±0.6 kcal/mol)

C/C=C/C(=N)C=O  0.0
C/C=C\C(=N)C=O  2.7
C/C=C/C(N)=C=O  8.6
CC1C=C(C=O)N1  17.7

CC(C)=C(CCl)C(=O)F  0.0
C=C(C(=O)Cl)C(C)(C)F  7.2
C[C@@]1(F)CC(=O)[C@H]1CCl  14.3
CC(C)(F)C(=C=O)CCl  15.1
CC(C)(F)/C(C=O)=C\Cl  16.8
CC1(F)CC(O)=C1CCl  23.4

C=CO/C(=N\Br)C(=S)Br  0.0
O=CCSC(Br)=C=NBr  0.2
BrN=C=C(Br)SC1CO1  23.6

CC(F)C(=C=O)C=O  0.0
O=C(O)C1=CCC1F  0.9
O=C(F)C1=CCC1O  5.8
O=C=CC(F)CC=O  8.6
O=CC1=C(F)CC1O  20.5
O=C=C1[C@H](F)C[C@@H]1O  21.6
O=CCC(F)C#CO  41.2

CC1COSC(=N)N1  0.0
C[C@@H]1COS[C@H]2NN12  47.5
CC1COSC=[NH+][N-]1  49.5

COCC1=C(Cl)CCO1  0.0
COCC(Cl)C1=CCO1  23.8
COCC(Cl)=C=CCO  24.8